Easiest reactions found, calculated (gas phase, electronic energies; reactants and products apart; closed-shell steps only; machine-learned potential)

# C1[BH-]2[S+]3CC123

| product | barrier (kcal/mol) | reaction energy (kcal/mol) |
|---|---|---|
| C=C1CBS1 | 8.8 ± 0.3 | -50.0 ± 0.3 |

* * *

# BC(=O)N=C=O.CC1CNN1

| product | barrier (kcal/mol) | reaction energy (kcal/mol) |
|---|---|---|
| B/C(O)=N/C(=O)[C@H]1NN[C@@H]1C | 53.1 ± 0.8 | -14.6 ± 0.8 |
| B/C(O)=N/C(=O)CC1CNN1 | 56.0 ± 0.8 | -11.0 ± 0.8 |
| B/C(=N/C=O)OCC1CNN1 | 84.9 ± 0.8 | +12.8 ± 0.8 |

* * *

# O=C=C1NOC1(F)CF

| product | barrier (kcal/mol) | reaction energy (kcal/mol) |
|---|---|---|
| N=C=C=O.O=C(F)CF | 18.5 ± 0.6 | -24.9 ± 0.7 |